[1,4] hydrogen shift: 10 computed examples (gas phase, electronic energies; closed-shell steps only)

barrier, reaction energy in kcal/mol
C[C@@]1(S)CN[C@H]1Cl → C[C@@]1([S-])C[NH2+][C@H]1Cl: 27 ± 1, 25 ± 1
CN=C=C(NC)C(F)=S → C=[NH+]C(/C=N/C)=C(/F)[S-]: 35 ± 1, -8 ± 1
COCO[N+](=O)/C=C/P(C)C → COCO/[N+](O)=C/C#P(C)C: 36 ± 1, 18 ± 1
CC1=C([C]N)C1(C)N → C[C@@H]1C(=C=N)[C@@]1(C)N: 45 ± 1, -33 ± 1
C=C(C(=O)CCl)N(C)C → CC(/C([O-])=C\Cl)=[N+](C)C: 54 ± 1, 21 ± 1
CN1[C@@H](N)[C@]12CC=NS2 → CN1C(N)C12C=CN=[SH]2: 57 ± 1, 41 ± 1
C=C(C(=O)CCl)N(C)C → C=[N+](C)/C(C)=C(\[O-])CCl: 72 ± 1, 14 ± 1
C=C1S/C(=N\C)CN1C → C[N-]c1c[n+](C)c(C)s1: 75 ± 1, 12 ± 1
C=C1S[C@@H](F)C[C@@]1(F)Cl → CC1=[S+][C-](F)CC1(F)Cl: 79 ± 1, 40 ± 1
NSC1=CC(F)OC(=O)O1 → N=[S+][C-]1CC(F)OC(=O)O1: 79 ± 2, 23 ± 1